Calculated relative energies of isomers, kcal/mol (gas phase, electronic energies; best shapes found; ±0.6 kcal/mol)

isomer,energy
C=CP(C)C1C[SiH2]C(=S)C1,0.0
C=C1C[SiH]=CSC(C)P1C,13.1
C=CP(C)C(=C)C[SiH2]C=S,18.9

isomer,energy
O=C1OCC(=S)CS1,0.0
O=C1COC(=S)SC1,5.8
S=c1occ(CS)o1,11.3
S=C1OC/C(=C/S)O1,13.2
S=C1OC/C(=C\S)O1,13.4
S=C1OCC2(CS2)O1,14.2
O=C1OC[C-]2C[S+]2S1,56.3

isomer,energy
CN1C=CC(=N)C1,0.0
C=CN(C)CC#N,7.3
C/C=[N+](/C)[CH-]C#N,22.0
C=C=NC/C=N/C,29.0
C=C=NC/C=N\C,32.6

isomer,energy
COCOBC(C)C=N,0.0
COCO[C@H]1NB[C@@H]1C,11.8
B=NC(CC)OCOC,16.2
BNC(C=C)OCOC,19.2
COCOC1=[NH+][BH2-]C1C,27.8

isomer,energy
CN(C)/C=C/C(N)=O,0.0
CN(C)/C=C/C(=N)O,11.4
C[N+](C)=CCC(=N)[O-],37.8
CN(C)C=C=C(N)O,43.2

isomer,energy
C=C1COC=NC1C,0.0
C[C@]12C[C@H]1COC=N2,5.0
C=NC(C)C(=C)C=O,9.7
[C-]#[N+]C(C)C(=C)CO,19.9

isomer,energy
CC/C(Cl)=C\C#N,0.0
C/C=C(\Cl)C=C=N,24.4
CCC#CC(=N)Cl,30.2
C/C=C(/Cl)C#CN,37.5
CCC(Cl)=C=C=N,38.5

isomer,energy
CN(/C=C/S(C)(=O)=O)CC#N,0.0
C/[N+](=C/CS(C)(=O)=O)[CH-]C#N,20.2
CN(CC#N)CC1CS1(=O)=O,25.4
C=S(=O)(O)/C=C/N(C)CC#N,48.2
CN(C=C=S(C)(=O)O)CC#N,50.8

isomer,energy
C=CN(C)CSC,0.0
C[CH-]/[N+](C)=C/SC,24.0
C=C[N+](C)(C)C[S-],28.7

isomer,energy
C=C1OCC(C)(F)N1C,0.0
C=C(F)CO/C(C)=N/C,14.6
C=C(F)OC/C(C)=N/C,21.6
C=C(F)COC(=C)NC,25.3
C=C1O[CH-]C(C)(F)[NH+]1C,75.6